[1,2] shift of a group: 6 computed examples (gas phase, electronic energies; closed-shell steps only; machine-learned potential)

(barrier, reaction energy; kcal/mol)
- CC([SiH3])(CN)N=S → C/C(CN)=[N+](\[SiH3])[S-]: 13.4 ± 2.1, -25.5 ± 2.1
- C=C(Cl)[C@@H]1C[C@H](SC)S1 → C=C(Cl)C1C[CH-][S+](C)S1: 44.0 ± 2.1, 26.9 ± 0.6
- CC=C=C(Cl)SC → C/C=C(\Cl)[C]SC: 44.1 ± 0.5, 22.4 ± 0.5
- CO/C=C/C(=O)C[N+](=O)[O-] → CO/C=C/C(=O)CON=O: 66.7 ± 0.7, 1.4 ± 0.7
- N#CCC(O)(C#N)C[N+](=O)[O-] → N#CCC(O)(C#N)CON=O: 67.4 ± 0.8, -1.6 ± 0.8
- N#CC(O)(CCO)C[N+](=O)[O-] → N#CC(O)(CCO)CON=O: 68.9 ± 0.8, 1.5 ± 0.8